Loss of ammonia: 25 computed examples (gas phase, electronic energies; closed-shell steps only; from a machine-learned potential)

barrier in kJ/mol
- COCC([SiH3])CN → C=C([SiH3])COC.N: 259 ± 2
- C[Si](C)(C)CC(CN)CN → C=C(CN)C[Si](C)(C)C.N: 308 ± 3
- C/C(N)=C/OC(C)(N)O → CC(=O)O/C=C(/C)N.N: 161 ± 3
- C#CCCC(CN)C(C)(C)C → C#CCCC(=C)C(C)(C)C.N: 296 ± 4
- NCCC([SiH3])CN → C=C([SiH3])CCN.N: 241 ± 2
- NCCCC1CO1 → C=CCC1CO1.N: 315 ± 2
- CC(CN)N(C)C → C=C(C)N(C)C.N: 312 ± 2
- CCC(CC)CC(C)N → C/C=C/C(CC)CC.N: 320 ± 3
- NC1(O)CCC(=S)C1 → N.O=C1CCC(=S)C1: 174 ± 2
- NCCC[SiH3] → C=CC[SiH3].N: 307 ± 2
- C=CCCC(CC)CN → C=CCCC(=C)CC.N: 310 ± 3
- CC(C)(O)C(N)(N)O → CC(C)(O)C(=N)O.N: 231 ± 2
- CC(C)CC(CN)CN → C=C(CN)CC(C)C.N: 309 ± 3
- C=C(CC=O)CCN → C=CC(=C)CC=O.N: 278 ± 2
- C=CCCC([SiH3])CN → C=CCCC(=C)[SiH3].N: 270 ± 2
- C=CCCC(CN)CCO → C=CCCC(=C)CCO.N: 312 ± 3
- COC(C)CN → C=C(C)OC.N: 321 ± 2
- C[C@H](CN)[C@@H]1CO1 → C=C(C)C1CO1.N: 292 ± 2
- CC(CN)C(C)(C)C → C=C(C)C(C)(C)C.N: 307 ± 3
- NCCC1=C(N)OCSC1 → C=CC1=C(N)OCSC1.N: 291 ± 3
- CC(CN)Cc1ccccc1 → C=C(C)Cc1ccccc1.N: 315 ± 3
- CC(=O)C(C)CN → C=C(C)C(C)=O.N: 254 ± 2
- C=C=C(NCN)OCC → C=C=C(N=C)OCC.N: 210 ± 3
- NCCCB(O)O → C=CCB(O)O.N: 295 ± 2
- CC(N)C1=C(O)C1 → C=CC1=C(O)C1.N: 308 ± 2